Calculated relative energies of isomers, kcal/mol (electronic energies, gas phase; best shapes found; from a machine-learned potential)

CC(=O)OCC(N)=O  0.0
CC(=O)OC(N)C=O  19.3 ± 0.6
CC(=O)O/C(N)=C\O  29.5 ± 0.6
CC1(O)OC=C(N)O1  34.0 ± 0.6

CCC1=C(Cl)COC1=N  0.0
CC/C(C#N)=C(\Cl)CO  9.6 ± 0.6
C=C(Cl)C(O)(C#N)CC  13.3 ± 0.6
CC[C@@]1(C#N)[C@H](Cl)[C@@H]1O  20.8 ± 0.6
CC[C@@H](C#N)[C@]1(Cl)CO1  22.2 ± 0.6
CCC(=C=N)/C(Cl)=C/O  30.4 ± 0.6
CCC(=C=N)C1(Cl)CO1  47.1 ± 0.6

C/C=C(/S)[SiH2]C=P  0.0
C=CC(S)[SiH2]C=P  3.8 ± 0.5
C=CC1[SiH2]C=[PH2]S1  4.6 ± 0.5
C=CC([SiH3])(S)C=P  13.4 ± 0.5
C=C[C@@]1(S)[SiH2][C@@H]1P  19.4 ± 0.5
C[C@H]1S[C@@]12[SiH2][C@@H]2P  21.0 ± 0.5
C=C[C-]([SH2+])[SiH2]C=P  49.1 ± 0.5
C=CC(=[SH+])C([SiH2-])P  52.0 ± 2.1

OB(O)C(CF)OB(F)F  0.0
OB(O)C(F)COB(F)F  3.6 ± 0.7
OB(O)C1C[O+]1[B-](F)(F)F  8.5 ± 0.7

C=C1CNSP/C1=C/F  0.0
CC1=C=C(F)PSNC1  23.6 ± 0.6
CC1(C#CF)CNSP1  32.8 ± 0.6
C=C(C#CF)CNSP  54.1 ± 0.6

C/N=N\CC1C=CC(=O)O1  0.0
C#COC(C=O)C/N=N\C  68.8 ± 2.2
C/N=N\C[C@@H]1OC2=C[C@@H]1O2  138.6 ± 2.2